Calculated relative energies of isomers, kcal/mol (gas phase, no zero-point energy; best shapes found; machine-learned potential, ±0.7 kcal/mol)

BOC(=O)C(C)C=C=C=C  0.0
BC(=C)C#CC(C)C(=O)O  12.7
BC1=C=CC(C)C(=O)OC1  25.4
BC(=C=CC(C)=C=O)CO  35.5
B=C1CO[C@]2(O)C1=C[C@H]2C  57.3
BC(=C=CC=C)CO[C]O  64.8